Calculated barriers (electronic energies, gas phase; relative to separate molecules; machine-learned potential, ±1 kcal/mol)

Cl[SiH2:1]Oc1ccccc1.c1c[cH:3]o[cH:2]1 → Cl[Si@H:1](Oc1ccccc1)[C@H:2]1C=C[CH2:3]O1 (addition): broken Si1–H4; formed Si1–C2, H4–C3; barrier 34.5 kcal/mol

Cl[SiH2]Oc1ccc[cH:1][cH:2]1.c1c[cH:4]o[cH:3]1 → Cl[SiH2]OC1=CC=C[C@@H:1]2[C@H:2]1[C@@H:4]1C=C[C@H:3]2O1 ([4+2] cycloaddition): formed C1–C3, C2–C4; barrier 40.3 kcal/mol

Cl[SiH2]O[c:1]1cc[cH:2]cc1.c1c[cH:3][cH:4]o1 → Cl[SiH2]O[C@@:1]12C=C[C@@H:2](C=C1)[C@H:4]1OC=C[C@@H:3]21 ([4+2] cycloaddition): formed C1–C3, C2–C4; barrier 41.2 kcal/mol

Cl[SiH2]Oc1c[cH:2]cc[cH:1]1.c1c[cH:3][cH:4]o1 → Cl[SiH2]OC1=C[C@@H:2]2C=C[C@H:1]1[C@@H:4]1OC=C[C@H:3]21 ([4+2] cycloaddition): formed C1–C4, C2–C3; barrier 41.6 kcal/mol

Cl[SiH2]Oc1c[cH:1]cc[cH:2]1.c1c[cH:3][cH:4]o1 → Cl[SiH2]OC1=C[C@H:1]2C=C[C@@H:2]1[C@@H:3]1C=CO[C@H:4]21 ([4+2] cycloaddition): formed C1–C4, C2–C3; barrier 42.1 kcal/mol

Cl[SiH2]O[c:1]1cccc[cH:2]1.c1c[cH:4]o[cH:3]1 → Cl[SiH2]O[C@:1]12C=CC=C[C@H:2]1[C@@H:3]1C=C[C@H:4]2O1 ([4+2] cycloaddition): formed C1–C4, C2–C3; barrier 43.6 kcal/mol